Easiest reactions found, calculated (gas phase, no zero-point energy; relative to separate molecules; products apart, ions in contact; closed-shell steps only; machine-learned potential)

From B.O=C1C=C(Cl)C(=O)O1
1. BC1(Cl)CC(=O)OC1=O; barrier -3 ± 3 kJ/mol; ΔE = -130 ± 3 kJ/mol
2. BOC1=C(Cl)CC(=O)O1; barrier 202 ± 3 kJ/mol; ΔE = -175 ± 3 kJ/mol

From CC1=CC[C@H]([C@H](C)[SiH2]N)C1
1. C[C@@H]1[SiH2]N[C@]2(C)CC[C@H]1C2; barrier 285 ± 3 kJ/mol; ΔE = -35 ± 3 kJ/mol
2. C[C@@H]1C[C@@H]2C[C@H]1N[SiH2][C@H]2C; barrier 298 ± 3 kJ/mol; ΔE = -22 ± 3 kJ/mol
3. C=C/C(C)=C\CC(C)[SiH2]N; barrier 367 ± 3 kJ/mol; ΔE = 69 ± 3 kJ/mol

From C=P.O=C1C=C(C2CC2)C(=O)O1
1. CPC1C(=O)OC(=O)C1=C1CC1; barrier 87 ± 4 kJ/mol; ΔE = -79 ± 4 kJ/mol
2. C=PC1(C2CC2)CC(=O)OC1=O; barrier 121 ± 4 kJ/mol; ΔE = -92 ± 4 kJ/mol
3. O=C1OC2=CC1(C1CC1)CPO2; barrier 166 ± 4 kJ/mol; ΔE = 89 ± 4 kJ/mol
4. O=C1OC2=C(C3CC3)C1PCO2; barrier 186 ± 4 kJ/mol; ΔE = 145 ± 4 kJ/mol
5. C=POC1OC(=O)C=C1C1CC1; barrier 191 ± 4 kJ/mol; ΔE = -71 ± 4 kJ/mol
6. C=POC(=O)/C(=C\C=O)C1CC1; barrier 210 ± 4 kJ/mol; ΔE = -21 ± 4 kJ/mol

From C#CC1CNC(=N)C1
1. C=C1NC=C=CCN1; barrier 247 ± 3 kJ/mol; ΔE = 122 ± 2 kJ/mol
2. C#C[C-]1C[NH2+]C(=N)C1; barrier 323 ± 2 kJ/mol; ΔE = 289 ± 2 kJ/mol
3. C#C/C=C/NC(=C)N; barrier 391 ± 9 kJ/mol; ΔE = 81 ± 2 kJ/mol
4. C=C1C2CC(=N)N1C2; barrier 408 ± 3 kJ/mol; ΔE = 88 ± 2 kJ/mol
5. C#CC(C)CNC#N; barrier 428 ± 2 kJ/mol; ΔE = 47 ± 2 kJ/mol
6. C#C.N=C1C=CCN1; barrier 453 ± 2 kJ/mol; ΔE = 103 ± 2 kJ/mol

From CS.O=C1C=CC(=O)O1
1. CSC(C=C=O)C(=O)O; barrier 155 ± 3 kJ/mol; ΔE = 9 ± 3 kJ/mol
2. CSC1CC(=O)OC1=O; barrier 184 ± 3 kJ/mol; ΔE = -93 ± 3 kJ/mol
3. C[S-].O=C1C=CC(=[OH+])O1; barrier 196 ± 9 kJ/mol; ΔE = 171 ± 9 kJ/mol
4. C=[SH+].[O-]c1ccc(O)o1; barrier 244 ± 9 kJ/mol; ΔE = 227 ± 9 kJ/mol
5. O=C(O)/C=C\C(=O)CS; barrier 292 ± 3 kJ/mol; ΔE = -10 ± 3 kJ/mol

From O/C=C1/CSCNN1
1. [O-]/C=C1/CSCN[NH2+]1; barrier 91 ± 2 kJ/mol; ΔE = 72 ± 2 kJ/mol
2. N=CSCC(=N)CO; barrier 191 ± 2 kJ/mol; ΔE = -85 ± 2 kJ/mol
3. C=C(C=O)NNCS; barrier 257 ± 9 kJ/mol; ΔE = 13 ± 2 kJ/mol

From O=C1C=C(F)C(=O)O1.c1c[nH]cn1
1. O=C1OC(=O)[C@@]2(F)[C@H]3N=C[C@H](N3)[C@@H]12; barrier 89 ± 4 kJ/mol; ΔE = -14 ± 4 kJ/mol
2. O=C1C=C(F)[C@](O)([C@H]2C=NC=N2)O1; barrier 193 ± 4 kJ/mol; ΔE = 30 ± 4 kJ/mol
3. O=C(O)/C(F)=C\C(=O)n1ccnc1; barrier 194 ± 4 kJ/mol; ΔE = -26 ± 4 kJ/mol
4. O=C1CC(F)(n2ccnc2)C(=O)O1; barrier 248 ± 4 kJ/mol; ΔE = -74 ± 4 kJ/mol
5. O=C1OC2=C[C@]1(F)[C@@H]1N=CN[C@@H]1O2; barrier 256 ± 4 kJ/mol; ΔE = 241 ± 4 kJ/mol
6. O=C1OC2=C(F)[C@H]1[C@H]1NC=N[C@H]1O2; barrier 277 ± 4 kJ/mol; ΔE = 262 ± 4 kJ/mol
7. O=C1OC(O)=CC1(F)c1ncc[nH]1; barrier 350 ± 4 kJ/mol; ΔE = -32 ± 4 kJ/mol

From C/N=C(/Br)NO.SC1NC=CO1
1. C=N[C@](Br)(NO)[C@H]1CN[C@H](S)O1; barrier 144 ± 4 kJ/mol; ΔE = -99 ± 4 kJ/mol